Computed reactions and their energies (electronic energies, gas phase; reactants and products apart; ±0.6 kcal/mol)

N=CCCO.[SiH4]
* N=CCCO[SiH3].[H][H], ΔE = -13.8 kcal/mol
* OCC/C=N/[SiH3].[H][H], ΔE = -4.2 kcal/mol
* OCCCN[SiH3], ΔE = -33.5 kcal/mol
* N=CC([SiH3])CO.[H][H], ΔE = 6.1 kcal/mol


N=CCC(F)(F)F.[SiH4]
* FC(F)(F)C/C=N/[SiH3].[H][H], ΔE = -3.9 kcal/mol
* FC(F)(F)CCN[SiH3], ΔE = -37.6 kcal/mol
* FC(F)(F)C[CH-][NH2+][SiH3], ΔE = 40.2 kcal/mol
* N=C([SiH3])CC(F)(F)F.[H][H], ΔE = 7.9 kcal/mol
* F[SiH3].N=CCC(F)F, ΔE = -37.1 kcal/mol